Computed reactions, easiest found (gas phase, electronic energies; products apart; ±0.8 kcal/mol)

{"reactant": "C=C(Cl)OC1(CC#N)OC1=S", "reactions_kcal_mol": [{"product": "C=C(Cl)OC1(CC#N)SC1=O", "barrier": 17, "reaction_energy": -13, "type": "[1,3] shift of a group"}, {"product": "N#CCC(=O)C(=S)CC(=O)Cl", "barrier": 31, "reaction_energy": -46}, {"product": "C=C=NC(=S)C(=O)OC(=C)Cl", "barrier": 50, "reaction_energy": -2}, {"product": "CC(=O)Cl.N#C/C=C1/OC1=S", "barrier": 52, "reaction_energy": 6}]}